Isomers, calculated energies in kcal/mol (gas phase, electronic energies; best shapes found; from a machine-learned potential, ±0.9 kcal/mol)

C/N=C(/COC)c1ccc(Cl)cc1 < C=N/C(COC)=C1/C=CC(Cl)=CC1 < C=N[C@@]1(COC)[C@@H]2C=C(Cl)C=C[C@@H]21
0.0, 28.7, 35.5